Calculated reaction energies (electronic energies, gas phase; from a machine-learned potential, ±0.5 kcal/mol)

{"reactant": "CC1=N[C]CO1", "reactions_kcal_mol": [{"product": "C=C=NC(C)=O", "reaction_energy": -39, "type": "ring opening"}, {"product": "Cc1ncco1", "reaction_energy": -63, "type": "[1,2] hydrogen shift"}]}